[1,3] hydrogen shift: 10 computed examples (gas phase, electronic energies; closed-shell steps only; from a machine-learned potential, ±3 kJ/mol)

(barrier, reaction energy; kJ/mol)
Oc1cc(S)ccn1 | OC1=CC(=S)CC=N1 | 263 | +98
CCC(/C=C/S)C1=NC1 | CCC(CC=S)C1=NC1 | 245 | -6
COCc1ccnc(O)c1 | COCC1=CC=NC(=O)C1 | 309 | +96
CC(=O)Cc1ccnc(O)c1 | CC(=O)CC1=CC=NC(=O)C1 | 311 | +97
CS(=O)(=O)OCOc1ccccc1 | C=S(=O)(O)OCOc1ccccc1 | 298 | +202
CC(=S)[SiH2]C(=N)F | C/C(S)=[SiH]\C(=N)F | 205 | +85
C#CCOS(C)(=O)=O | C#CCOS(=C)(=O)O | 291 | +207
O=C(S)C1COC1 | OC(S)=C1COC1 | 304 | +78
CCCC(=O)OCOP | CC/C=C(/O)OCOP | 315 | +120
C=C(N)N(O)C(=N)CN | CC(=N)N(O)C(=N)CN | 256 | -25